Lowest calculated barriers found (gas phase, no zero-point energy; relative to separate molecules; products apart, ions in contact; closed-shell steps only; machine-learned potential)

reaction, barrier, reaction energy (kcal/mol)
N#Cc1ccc(C(=O)C2CC2)cc1>>C=CCC(=O)c1ccc(C#N)cc1  62.2 ± 2.2  -2.2 ± 0.9
N#Cc1ccc(C(=O)C2CC2)cc1>>C=C/C=C(\O)c1ccc(C#N)cc1  66.4 ± 0.9  2.1 ± 0.9
N#Cc1ccc(C(=O)C2CC2)cc1>>C=C(C)C(=O)c1ccc(C#N)cc1  76.3 ± 2.2  -5.7 ± 0.9
CC1=C(C)ONOC1>>C=C(C)C(C)=O.N=O  18.6 ± 0.6  -2.8 ± 0.6
CC1=C(C)ONOC1>>C/C(C=O)=C(\C)ON  64.7 ± 0.6  -25.9 ± 0.6
O=CC(=O)C1CC1>>O=CC1=CCCO1  53.6 ± 0.3  -4.5 ± 0.3
O=CC(=O)C1CC1>>C/C=C/C(=O)C=O  60.4 ± 2.0  -6.6 ± 0.3
O=CC(=O)C1CC1>>C=CCC(=O)C=O  60.6 ± 2.0  -1.6 ± 0.3
O=CC(=O)C1CC1>>O[C]C1CC1.[C-]#[O+]  62.1 ± 0.3  49.2 ± 0.3
O=CC(=O)C1CC1>>C=C/C=C(\O)C=O  63.3 ± 2.0  -7.8 ± 0.3
O=CC(=O)C1CC1>>O=C=CCCC=O  66.0 ± 2.0  -3.2 ± 0.3
O=CC(=O)C1CC1>>O=C[C@@]1(O)[C@@H]2C[C@@H]21  72.0 ± 0.3  26.8 ± 0.3
O=CC(=O)C1CC1>>C=C(C)C(=O)C=O  76.7 ± 2.0  -5.2 ± 0.3
O=CC(=O)C1CC1>>O=CC(O)=C1CC1  77.9 ± 0.3  14.0 ± 0.3
O=CC(=O)C1CC1>>O=C1[C@@H](O)[C@H]2C[C@@H]12  90.8 ± 0.3  11.8 ± 0.3
C/C=C(\N)N=O.CC1=CC=NC1>>C[C@@H]1C(N)=NO[C@]2(C)CN=C[C@H]12  16.1 ± 0.8  -41.3 ± 0.8
C/C=C(\N)N=O.CC1=CC=NC1>>C[C@@H]1/C(=N\[O-])[NH2+][C@]2(C)CN=C[C@H]12  32.3 ± 2.2  1.9 ± 0.9
C/C=C(\N)N=O.CC1=CC=NC1>>C=C/C(N)=N\O.Cc1cc[nH]c1  36.1 ± 0.8  -20.9 ± 0.8
C/C=C(\N)N=O.CC1=CC=NC1>>C=CC(N)=[N+]=O.CC1C=C[N-]C1  49.1 ± 2.2  30.5 ± 2.2
FC1CBOC1=S>>C=CC(=S)OBF  28.8 ± 0.5  -29.6 ± 0.5
FC1CBOC1=S>>F.S=C1C=CBO1  55.3 ± 0.6  5.3 ± 0.5
FC1CBOC1=S>>FC1=C(S)OBC1  60.4 ± 0.5  8.9 ± 0.5
FC1CBOC1=S>>OBCC(F)=C=S  76.9 ± 0.5  21.3 ± 0.5
CC(C=O)/N=C/O>>CC(C=O)NC=O  36.1 ± 0.5  -13.7 ± 0.5
CC(C=O)/N=C/O>>CC1=NC(O)OC1  51.1 ± 0.5  -4.7 ± 0.5
CC(C=O)/N=C/O>>C[C@@H]1C=N[C@@H](O)O1  58.6 ± 0.5  -1.7 ± 0.5
CC(C=O)/N=C/O>>CC1=COC(O)N1  71.3 ± 0.5  2.8 ± 0.5
CC(C=O)/N=C/O>>CC(=C\O)/N=C/O  72.0 ± 0.5  6.2 ± 0.5